Calculated reactions and barriers (electronic energies, gas phase; closed-shell steps only; ±0.6 kcal/mol)

[BH3-]/[O+]=C/[CH2:1][c:2]1ccc[o:3]1 → [BH3-]/[O+]=C/[CH:1]=[C:2]=C/C=C\[OH:3] (rearrangement): broken C1-H4, C2-O3; formed O3-H4; barrier 74.9 kcal/mol, ΔE = 31.3 kcal/mol

[BH3-]/[O+]=C/[CH2:1]c1cc[cH:2]o1 → [BH3-]O/C=[CH:1]\C1=[O+][CH2:2]C=C1 ([1,4] hydrogen shift): broken C1-H3; formed C2-H3; barrier 84.6 kcal/mol, ΔE = 1.5 kcal/mol

[BH3-]/[O+]=C/C[c:1]1[cH:2][cH:3]c[o:4]1 → [BH3-]/[O+]=C/C[C:1]#[C:2][CH2:3]C=[O:4] (rearrangement): broken C1-O4, C2-H5; formed C3-H5; barrier 106.5 kcal/mol, ΔE = 34.5 kcal/mol